Lowest calculated barriers found (gas phase, no zero-point energy; reactants and products apart)

{"reactant": "NC1(OCS)C=C1O", "reactions_kcal_mol": [{"product": "N/C(=C\\[C]O)OCS", "reaction_energy": -5.9, "barrier": 21.0, "error": 0.6, "type": "ring opening"}, {"product": "NC1=CC1=O.OCS", "reaction_energy": -4.8, "barrier": 35.7, "error": 0.6}, {"product": "NC1=C(O)C1.O=CS", "reaction_energy": 9.2, "barrier": 40.5, "error": 0.6}, {"product": "NC1=CC1O.O=CS", "reaction_energy": 1.2, "barrier": 42.5, "error": 0.6}, {"product": "N[C@]12C[C@@]1(O)SCO2", "reaction_energy": -31.1, "barrier": 47.5, "error": 0.6}, {"product": "NC(C=C=O)OCS", "reaction_energy": -36.0, "barrier": 64.7, "error": 0.6}]}

{"reactant": "C=CC(=C)OC.O=C[SiH3]", "reactions_kcal_mol": [{"product": "COC1=CCOC([SiH3])C1", "reaction_energy": -30.1, "barrier": 16.7, "error": 0.6, "type": "[4+2] cycloaddition"}, {"product": "COC1=CCC([SiH3])OC1", "reaction_energy": -29.3, "barrier": 24.4, "error": 0.6, "type": "[4+2] cycloaddition"}, {"product": "C/C=C(\\C[SiH2]C=O)OC", "reaction_energy": -31.5, "barrier": 29.0, "error": 0.7, "type": "addition"}, {"product": "CO/C(C)=C/C[SiH2]C=O", "reaction_energy": -31.5, "barrier": 32.3, "error": 0.6, "type": "addition"}, {"product": "C=C(OC)C(C)OC=[SiH2]", "reaction_energy": 7.2, "barrier": 39.2, "error": 0.6, "type": "addition"}, {"product": "CO/C(C)=C\\C[SiH2]C=O", "reaction_energy": -30.3, "barrier": 44.9, "error": 0.6, "type": "addition"}, {"product": "C/C=C(/C[SiH2]C=O)OC", "reaction_energy": -29.6, "barrier": 45.5, "error": 0.6, "type": "addition"}]}

{"reactant": "O=C1O/C1=N\\S.S=C1NCCO1", "reactions_kcal_mol": [{"product": "O=C(SC1=[NH+]CCO1)/C([O-])=N/S", "reaction_energy": -29.8, "barrier": -1.9, "error": 0.8}]}

{"reactant": "CCN(S)OC=O", "reactions_kcal_mol": [{"product": "CCN=S.O=CO", "reaction_energy": -9.6, "barrier": 21.3, "error": 2.1, "type": "loss of formic acid"}]}

{"reactant": "CCC1=C(C)OC1C", "reactions_kcal_mol": [{"product": "C/C=C(\\CC)C(C)=O", "reaction_energy": -24.3, "barrier": 27.6, "error": 0.3, "type": "ring opening"}, {"product": "CC#CCC.CC=O", "reaction_energy": 17.2, "barrier": 72.7, "error": 0.3, "type": "retro-[2+2] cycloaddition"}, {"product": "C=CC(CC)C(C)=O", "reaction_energy": -17.7, "barrier": 77.2, "error": 0.3}]}

{"reactant": "NCCOC(=O)O", "reactions_kcal_mol": [{"product": "OC1(O)NCCO1", "reaction_energy": 10.8, "barrier": 45.3, "error": 0.5}, {"product": "NCCO.O=C=O", "reaction_energy": -1.3, "barrier": 46.5, "error": 0.5, "type": "loss of carbon dioxide"}, {"product": "C=CN.O=C(O)O", "reaction_energy": 10.7, "barrier": 52.3, "error": 0.5}, {"product": "O=C(O)NCCO", "reaction_energy": -5.4, "barrier": 54.3, "error": 0.5}, {"product": "C=COC(=O)O.N", "reaction_energy": 15.7, "barrier": 70.8, "error": 0.5, "type": "loss of ammonia"}, {"product": "NCC=O.O[C]O", "reaction_energy": 65.1, "barrier": 109.2, "error": 0.5}, {"product": "C=N.COC(=O)O", "reaction_energy": 24.0, "barrier": 109.3, "error": 0.5}]}

{"reactant": "S.c1coc(C2CCC2)c1", "reactions_kcal_mol": [{"product": "S[C@H]1C=C[C@H](C2CCC2)O1", "reaction_energy": -0.3, "barrier": 40.0, "error": 0.7, "type": "addition"}, {"product": "SC1C=C(C2CCC2)OC1", "reaction_energy": -3.7, "barrier": 42.2, "error": 0.7, "type": "addition"}, {"product": "S[C@H]1C=CO[C@@H]1C1CCC1", "reaction_energy": -2.0, "barrier": 46.1, "error": 0.8, "type": "addition"}, {"product": "SC1(C2CCC2)CC=CO1", "reaction_energy": -3.5, "barrier": 46.2, "error": 0.7, "type": "addition"}, {"product": "SC1CC=C(C2CCC2)O1", "reaction_energy": -4.3, "barrier": 48.8, "error": 0.7, "type": "addition"}]}

{"reactant": "C=CN(C)C.FCc1ccco1", "reactions_kcal_mol": [{"product": "C[C@H]([C@@H]1C=CO/C1=C/F)N(C)C", "reaction_energy": 0.2, "barrier": 43.6, "error": 0.9, "type": "addition"}, {"product": "CN(C)/C=C\\C1(CF)C=CCO1", "reaction_energy": 1.6, "barrier": 53.5, "error": 0.8, "type": "addition"}, {"product": "C[C@H]([C@@H](F)c1ccco1)N(C)C", "reaction_energy": -21.1, "barrier": 55.0, "error": 0.8, "type": "addition"}, {"product": "C=C(N(C)C)C1(CF)C=CCO1", "reaction_energy": -2.5, "barrier": 59.5, "error": 0.9, "type": "addition"}]}